Calculated reactions, lowest barriers found (gas phase, electronic energies; products apart; closed-shell steps only; ±2 kJ/mol)

**NC(=O)C/C=N/O**
  N=C(O)C/C=N/O   Ea = 193 kJ/mol, ΔE = +46 kJ/mol
  C=CNO.N=C=O   Ea = 206 kJ/mol, ΔE = +120 kJ/mol
  NC(=O)C/C=[NH+]/[O-]   Ea = 258 kJ/mol, ΔE = +47 kJ/mol
  N#CCC(N)=O.O   Ea = 264 kJ/mol, ΔE = -134 kJ/mol
  NC(=O)CCN=O   Ea = 315 kJ/mol, ΔE = +57 kJ/mol
  C/C=N/O.N=C=O   Ea = 354 kJ/mol, ΔE = +59 kJ/mol

**CC(C)(C)/C(C[N+](=O)[O-])=N\O**
  CC(C)(C)/C(CON=O)=N\O   Ea = 259 kJ/mol, ΔE = +11 kJ/mol

**CC1CNC(=O)OC1**
  CC1CN=C(O)OC1   Ea = 194 kJ/mol, ΔE = +52 kJ/mol
  CC(CO)CN=C=O   Ea = 315 kJ/mol, ΔE = +63 kJ/mol
  C=C(C)CNC(=O)O   Ea = 336 kJ/mol, ΔE = +10 kJ/mol
  C=C(C)COC(=N)O   Ea = 376 kJ/mol, ΔE = +115 kJ/mol
  CC(C=O)CNC=O   Ea = 377 kJ/mol, ΔE = +48 kJ/mol
  O[C@]12C[C@H](CN1)CO2   Ea = 384 kJ/mol, ΔE = +93 kJ/mol
  O=C1CC(CO)CN1   Ea = 403 kJ/mol, ΔE = +17 kJ/mol
  C=NC(=O)OCCC   Ea = 489 kJ/mol, ΔE = +95 kJ/mol

**OC1(F)N=C(F)NO1**
  O=C(F)/N=C(/F)NO   Ea = 112 kJ/mol, ΔE = -26 kJ/mol
  F.O=c1nc(F)[nH]o1   Ea = 134 kJ/mol, ΔE = -16 kJ/mol
  F.Oc1nc(F)no1   Ea = 160 kJ/mol, ΔE = -31 kJ/mol
  N=C(F)NOC(=O)F   Ea = 204 kJ/mol, ΔE = -19 kJ/mol
  Fc1noc(F)n1.O   Ea = 214 kJ/mol, ΔE = +14 kJ/mol
  OC1=NC(F)(F)NO1   Ea = 218 kJ/mol, ΔE = -38 kJ/mol
  O/N=C(F)\N=C(\O)F   Ea = 221 kJ/mol, ΔE = +24 kJ/mol